Computed reactions, easiest found (gas phase, electronic energies; relative to separate molecules; products apart, ions in contact; closed-shell steps only)

# C[C@@]12CC[C@@H](CC=C1N)C2
  C[C@@]12CC[C@@H](CCC1=N)C2   barrier 66.0 ± 0.7 kcal/mol, reaction energy -3.2 ± 0.7 kcal/mol
  C/C=C(/N)C1(C)CC=CC1   barrier 84.3 ± 2.1 kcal/mol, reaction energy +22.6 ± 0.7 kcal/mol
  CC1(C)CCC=CC=C1N   barrier 95.0 ± 2.1 kcal/mol, reaction energy +15.0 ± 0.7 kcal/mol

# N=CSO.NC(O)C1C=C1
  N[C@@H](O)[C@@H]1C[C@H]1N[C]SO   barrier 28.1 ± 0.7 kcal/mol, reaction energy -28.8 ± 0.7 kcal/mol
  N[C@@H](N[C@H](O)C1C=C1)SO   barrier 48.5 ± 0.7 kcal/mol, reaction energy -13.1 ± 0.7 kcal/mol

# CNC(C)=C=NS
  C/N=C(\C)C#N.S   barrier 19.5 ± 2.1 kcal/mol, reaction energy -19.6 ± 0.5 kcal/mol
  CNC(C)(S)C#N   barrier 20.4 ± 2.1 kcal/mol, reaction energy -34.5 ± 0.5 kcal/mol
  [CH2-]/[NH+]=C(C)\C=N\S   barrier 32.9 ± 0.5 kcal/mol, reaction energy +5.3 ± 0.5 kcal/mol

# C/N=N/SON=C=C=N
  C/N=N/S[O-].N#CC#[NH+]   barrier 2.1 ± 0.6 kcal/mol, reaction energy -18.9 ± 2.1 kcal/mol
  C/N=N/SC(=C=N)N=O   barrier 25.9 ± 0.6 kcal/mol, reaction energy -25.4 ± 0.6 kcal/mol

# C[BH2-]/[O+]=C\CCCO
  C=CO.C=C[OH+][BH2-]C   barrier 64.0 ± 0.6 kcal/mol, reaction energy +34.4 ± 0.6 kcal/mol
  C=COBC.CCO   barrier 64.3 ± 0.6 kcal/mol, reaction energy -19.6 ± 0.6 kcal/mol
  CBOC(C)CCO   barrier 66.4 ± 0.6 kcal/mol, reaction energy -46.2 ± 0.6 kcal/mol
  [CH]O[BH-](C)[OH+]CCC   barrier 88.4 ± 0.6 kcal/mol, reaction energy +25.7 ± 0.6 kcal/mol
  BC.C=CCO.[C-]#[O+].[H][H]   barrier 91.1 ± 0.6 kcal/mol, reaction energy +52.9 ± 0.6 kcal/mol
  C=C/C=[O+]\[BH2-]C.CO   barrier 95.4 ± 0.6 kcal/mol, reaction energy +26.5 ± 0.6 kcal/mol

# CCC(=C=N)CC(C)N
  C=CCC(=C=N)CC.N   barrier 73.7 ± 0.6 kcal/mol, reaction energy +16.2 ± 0.6 kcal/mol
  C=C(C#N)CC.CCN   barrier 75.2 ± 2.1 kcal/mol, reaction energy -2.8 ± 0.6 kcal/mol
  C=C(CC(C)N)C(C)=N   barrier 85.2 ± 0.6 kcal/mol, reaction energy -11.6 ± 0.6 kcal/mol

# CC(=O)C1(CO)CS1
  C/C(O)=C1/CS1.C=O   barrier 50.8 ± 0.6 kcal/mol, reaction energy +43.5 ± 0.6 kcal/mol
  CC(=O)/C(=C\S)CO   barrier 55.0 ± 2.1 kcal/mol, reaction energy +4.0 ± 0.6 kcal/mol
  C=C(CO)SC(C)=O   barrier 58.2 ± 2.1 kcal/mol, reaction energy +1.3 ± 0.6 kcal/mol
  CC1(CO)CSC1=O   barrier 76.3 ± 0.6 kcal/mol, reaction energy -8.7 ± 0.6 kcal/mol
  C=O.CC(=O)C1CS1   barrier 98.0 ± 0.6 kcal/mol, reaction energy +23.9 ± 0.6 kcal/mol

# C=C[C@@H](C(=O)CO)[C@](C)(O)S
  C=CC(C(C)=O)C(=O)CO.S   barrier 45.4 ± 0.8 kcal/mol, reaction energy +10.4 ± 0.8 kcal/mol
  C.C=CC(C(=O)CO)C(O)=S   barrier 79.8 ± 0.8 kcal/mol, reaction energy +7.4 ± 0.8 kcal/mol

# CS/N=C(/C)Cl.N=CSC1CC1
  C=C(Cl)N(SC)C(N)SC1CC1   barrier 38.3 ± 0.9 kcal/mol, reaction energy +2.0 ± 0.8 kcal/mol

# C=C(C)C1OP2NCC=C1O2
  C=CC(=O)C(OP=N)C(=C)C   barrier 35.7 ± 0.8 kcal/mol, reaction energy +3.7 ± 0.8 kcal/mol
  C=NP1OC(=C)C(C(=C)C)O1   barrier 68.7 ± 0.8 kcal/mol, reaction energy -5.3 ± 0.8 kcal/mol
  C[C@@H]1C[C@@]23C=CNP(O[C@@H]12)O3   barrier 78.6 ± 2.2 kcal/mol, reaction energy +0.5 ± 0.8 kcal/mol
  C=C(C)C1=C2CCNP(O2)O1   barrier 79.7 ± 2.1 kcal/mol, reaction energy -4.4 ± 0.8 kcal/mol

# CC(=S)C(=O)CC(Cl)C(C)=S
  CC(=S)C1(O)CC(Cl)=C(C)S1   barrier 33.9 ± 0.8 kcal/mol, reaction energy -5.8 ± 0.8 kcal/mol
  CC(=S)/C(O)=C/C(Cl)C(C)=S   barrier 70.7 ± 0.8 kcal/mol, reaction energy +2.5 ± 0.8 kcal/mol
  CC(=S)/C(O)=C\C(Cl)C(C)=S   barrier 71.4 ± 0.8 kcal/mol, reaction energy +8.8 ± 0.8 kcal/mol

# CC(C)(CO)C(Cl)=C=C=O
  C=O.CC(C)=C(Cl)C=C=O   barrier 34.0 ± 0.7 kcal/mol, reaction energy +7.9 ± 0.7 kcal/mol
  CC(C)=CO.O=CC#CCl   barrier 67.7 ± 0.7 kcal/mol, reaction energy +36.9 ± 0.7 kcal/mol
  C=C(C)CO.O=CC#CCl   barrier 71.0 ± 0.7 kcal/mol, reaction energy +41.3 ± 0.7 kcal/mol
  CC1(CO)CC(=O)C=C1Cl   barrier 101.5 ± 0.7 kcal/mol, reaction energy -36.8 ± 0.7 kcal/mol